Isomers, calculated energies in kJ/mol (gas phase, electronic energies; best shapes found)

CC(C)=C=C=C=C(Cl)C#N < C=C(C)C1=C(C#N)C/1=C\Cl < CC(C)=C=C(C#N)C#CCl
0, 5 ± 3, 9 ± 3

O=C(O)[C@H]1CC[C@H](C=C(F)F)N1 < N=CC(C/C=C/C(=O)O)C(F)F < C=CC(N/C=C/C(F)F)C(=O)O < C=C[C@H](N[C@@H](F)/C=C/F)C(=O)O
0, 6 ± 4, 34 ± 4, 65 ± 4

FC(F)C1CC=CNC1 < C=CCC(C=N)C(F)F < C=CCN/C=C/C(F)F
0, 68 ± 3, 89 ± 3

C=CC(Br)=C=C=O < O=C=C1CC=C1Br < O=C1[C@H]2C=C[C@@]12Br < O=CC1=C(Br)C=C1
0, 11 ± 2, 111 ± 2, 124 ± 2

CN1N=C=NSC1=O < C/[N+](=N/C#N)C([O-])=S < C/N=C([O-])/[S+]=N\C#N
0, 28 ± 9, 62 ± 9

CS(=O)(=O)[C@H]1C=N[C@@H](C=O)CC1 < C=CC(C=O)N/C=C/S(C)(=O)=O < C=CC(C=O)/N=C/CS(C)(=O)=O
0, 76 ± 4, 91 ± 4

CCC(CC(=O)O)ONC < CNOC(C)CCC(=O)O < CNOC1CCC(O)(O)C1
0, 2 ± 3, 42 ± 3

C=C1CC(NC)CC=N1 < [C-]#[N+]CCC(C=C)NC < CC/N=C1/CC1/C=N/C < CN[C@H]1CCN=C2C[C@H]21 < C=[NH+]C1CC[N-]C(=C)C1
0, 95 ± 3, 141 ± 3, 146 ± 3, 227 ± 9

CC(=O)O[C@H]1N=C[C@@H](CO)[C@H]1C < CC(=O)O/C=C/CC(C=N)CO < CC(=O)OC/C=C/N/C=C/CO < C=CC(/N=C/CCO)OC(C)=O < C=CC(N/C=C/CO)OC(C)=O < C=C/C(=[NH+]\[CH-]CCO)OC(C)=O
0, 75 ± 4, 79 ± 4, 81 ± 4, 88 ± 4, 209 ± 4

CC1(C=S)CCOC1 < C=CC(C)(C=S)CO < C[C@H]1OC[C@]1(C)C=S < C=C[C@]1(C)CO[C@H]1S
0, 34 ± 2, 60 ± 2, 70 ± 2